Computed reactions, easiest found (electronic energies, gas phase; closed-shell steps only; machine-learned potential)

reactant: CC(=O)C(C)=C=O
product: C/C(O)=C1/CC1=O
barrier: 57.2 ± 0.3 kcal/mol
reaction energy: 39.8 ± 0.3 kcal/mol

reactant: CC(=O)C(C)=C=O
product: C/C(C=O)=C1/CO1
barrier: 65.5 ± 0.3 kcal/mol
reaction energy: 36.0 ± 0.3 kcal/mol

reactant: CC(=O)C(C)=C=O
product: C=C(O)C(C)=C=O
barrier: 67.2 ± 0.3 kcal/mol
reaction energy: 15.6 ± 0.3 kcal/mol

reactant: CC(=O)C(C)=C=O
product: CC1=C(C=O)CO1
barrier: 83.5 ± 0.3 kcal/mol
reaction energy: 27.3 ± 0.3 kcal/mol

* * *

reactant: O=C=C([SiH3])CC=O
product: O=C=C1CCO[SiH2]1
barrier: 51.6 ± 0.5 kcal/mol
reaction energy: -34.3 ± 0.5 kcal/mol

reactant: O=C=C([SiH3])CC=O
product: O=CCC#CO[SiH3]
barrier: 51.8 ± 0.5 kcal/mol
reaction energy: 15.6 ± 0.5 kcal/mol

reactant: O=C=C([SiH3])CC=O
product: O=C1OCCC1=[SiH2]
barrier: 58.3 ± 0.5 kcal/mol
reaction energy: 1.9 ± 0.5 kcal/mol

* * *

reactant: O=C=C(CC1CO1)c1ccccc1
product: O=C=C(CCC=O)c1ccccc1
barrier: 61.5 ± 2.1 kcal/mol
reaction energy: -22.4 ± 0.5 kcal/mol

reactant: O=C=C(CC1CO1)c1ccccc1
product: CC(=O)CC(=C=O)c1ccccc1
barrier: 63.8 ± 2.1 kcal/mol
reaction energy: -28.6 ± 0.5 kcal/mol

* * *

reactant: C#CCCC(=C=O)C(=O)OC
product: C#CC/C=C(\C=O)C(=O)OC
barrier: 76.6 ± 0.5 kcal/mol
reaction energy: 6.3 ± 0.4 kcal/mol

reactant: C#CCCC(=C=O)C(=O)OC
product: COc1occ2c(=O)c1CC2
barrier: 77.5 ± 0.6 kcal/mol
reaction energy: 66.2 ± 0.5 kcal/mol